Calculated reactions, lowest barriers found (gas phase, no zero-point energy; reactants and products apart; closed-shell steps only; from a machine-learned potential)

Start: C/[B-](C#[O+])=C\F.CC#CC#CN
→ C/[B-](=C\F)c1oc(=[NH2+])c#cc1C: barrier 35.6 ± 0.9 kcal/mol, energy change 10.1 ± 0.8 kcal/mol  ([4+2] cycloaddition)
→ C/[B-](=C\F)c1[o+]c(C)c#cc1N: barrier 36.8 ± 1.0 kcal/mol, energy change 13.2 ± 0.8 kcal/mol  ([4+2] cycloaddition)

* * *

Start: C=NC(=C=C(C)F)CN
→ C/C(F)=C1/CN=C1CN: barrier 29.8 ± 0.6 kcal/mol, energy change -14.0 ± 0.6 kcal/mol  (ring closure (ring of 4))
→ C#N.CC(F)C#CCN: barrier 47.0 ± 0.6 kcal/mol, energy change 4.4 ± 0.6 kcal/mol  (loss of hydrogen cyanide)
→ CC(F)=C=C1CNCN1: barrier 51.6 ± 0.6 kcal/mol, energy change -11.6 ± 0.6 kcal/mol
→ C=N.CN=C=C=C(C)F: barrier 56.7 ± 0.7 kcal/mol, energy change 25.3 ± 0.6 kcal/mol
→ CC/N=C(\C#CF)CN: barrier 80.3 ± 0.6 kcal/mol, energy change 14.0 ± 0.6 kcal/mol  ([1,5] shift of a group)

* * *

Start: C/C=C(/NC)C(=O)CN
→ C=C/C(NC)=C(\O)CN: barrier 37.7 ± 0.7 kcal/mol, energy change 11.6 ± 0.6 kcal/mol  ([1,5] hydrogen shift)
→ C/N=C1\[C@H](C)[C@]1(O)CN: barrier 51.2 ± 0.6 kcal/mol, energy change 30.6 ± 0.6 kcal/mol
→ C=N.CCC(=C=O)NC: barrier 61.9 ± 0.6 kcal/mol, energy change 38.1 ± 0.6 kcal/mol

* * *

Start: C=C(N=N)ON
→ NOC1=NNC1: barrier 42.8 ± 0.5 kcal/mol, energy change 2.9 ± 0.5 kcal/mol  (ring closure (ring of 4))
→ C=C=NN.N=O: barrier 64.0 ± 0.4 kcal/mol, energy change 34.5 ± 2.0 kcal/mol

* * *

Start: O=C=NC1=CN1.O[SiH]1COC1
→ O=C=NC1=NC1.O[SiH]1COC1: barrier 18.2 ± 0.8 kcal/mol, energy change -35.0 ± 0.8 kcal/mol
→ O=C(NC1=CN1)O[SiH]1COC1: barrier 33.7 ± 0.8 kcal/mol, energy change -22.8 ± 0.8 kcal/mol  (addition)
→ O/C(=N/C1=CN1)O[SiH]1COC1: barrier 43.7 ± 0.8 kcal/mol, energy change -5.9 ± 0.8 kcal/mol  (addition)

* * *

Start: O=C1OC[C@H](CCO)[C@@H]1CCO
→ OCC[C@H]1CO[C@@]2(O)OCC[C@@H]12: barrier 43.8 ± 0.5 kcal/mol, energy change 5.0 ± 0.5 kcal/mol
→ C=C[C@H]1COC(=O)[C@H]1CCO.O: barrier 75.0 ± 0.5 kcal/mol, energy change 12.7 ± 0.5 kcal/mol  (loss of water)
→ C=C(CCO)C(CCO)C(=O)O: barrier 93.7 ± 0.5 kcal/mol, energy change 8.7 ± 0.5 kcal/mol

* * *

Start: CCCSC1(F)NCCN1
→ CCCSC1=NCCN1.F: barrier 22.3 ± 0.7 kcal/mol, energy change 2.0 ± 0.7 kcal/mol  (loss of hydrogen fluoride)
→ CCCS/C(F)=N/CCN: barrier 67.1 ± 0.7 kcal/mol, energy change 8.0 ± 0.7 kcal/mol
→ CCC[NH+]1CCNC1(F)[S-]: barrier 71.5 ± 0.7 kcal/mol, energy change 17.5 ± 0.7 kcal/mol  ([1,3] shift of a group)
→ C=C.CSC1(F)NCCN1: barrier 88.4 ± 2.1 kcal/mol, energy change 27.2 ± 0.7 kcal/mol  (loss of ethylene)

* * *

Start: CC(N)SCC(=N)N
→ CC=N.N=C(N)CS: barrier 45.3 ± 0.6 kcal/mol, energy change 20.0 ± 0.6 kcal/mol
→ CC(N)SC=C(N)N: barrier 66.0 ± 0.6 kcal/mol, energy change 4.0 ± 0.6 kcal/mol  ([1,3] hydrogen shift)
→ CC(N)SCC#N.N: barrier 67.7 ± 0.6 kcal/mol, energy change 12.1 ± 0.6 kcal/mol  (loss of ammonia)
→ CSC(C)N.N=C=N: barrier 74.6 ± 0.7 kcal/mol, energy change 23.6 ± 0.6 kcal/mol
→ C=CSCC(=N)N.N: barrier 74.7 ± 0.6 kcal/mol, energy change 19.1 ± 0.6 kcal/mol  (loss of ammonia)
→ C.N=CSCC(=N)N: barrier 85.3 ± 2.1 kcal/mol, energy change 16.5 ± 0.6 kcal/mol  (loss of methane)